Calculated reaction energies (gas phase, electronic energies; ±0.02 eV)

BC(C)(C)CCNC
  CBC(C)CCNC   ΔE -0.52 eV